Lowest calculated barriers found (electronic energies, gas phase; relative to the pair in contact; products in contact; ±2 kJ/mol)

**C=[NH2+].FCC1CS1**

| product | barrier (kJ/mol) | reaction energy (kJ/mol) | kind |
|---|---|---|---|
| C1C2C[S+]12.C=N.F | 72 | 38 | loss of hydrogen fluoride |
| C1C2C[S+]12.NCF | 96 | 42 |  |